Easiest reactions found, calculated (electronic energies, gas phase; reactants and products apart; closed-shell steps only)

Reactions of S=C1CCC1S.S=CNS
→ SNC(S)SC1=C(S)CC1: activation energy 1.04 ± 0.03 eV; energy change -0.22 ± 0.03 eV
→ SNCSSC1=CCC1S: activation energy 1.22 ± 0.03 eV; energy change -0.31 ± 0.03 eV
→ S=C1CCC1SSCNS: activation energy 2.60 ± 0.09 eV; energy change -0.56 ± 0.03 eV
→ CCC(S)[C]SS/C=N/S: activation energy 2.72 ± 0.03 eV; energy change +0.64 ± 0.03 eV

* * *

Reactions of CO/C(Cl)=C1\NNO1
→ CO/C(Cl)=C(/[O-])[NH+]=N: activation energy 0.62 ± 0.09 eV; energy change -1.72 ± 0.09 eV
→ COC1(Cl)[C-]2N[NH+]1O2: activation energy 3.83 ± 0.03 eV; energy change +3.51 ± 0.03 eV

* * *

Reactions of C=N[C@@]1(Cl)CON[C@@H]1N
→ C=NC1=CONC1N.Cl: activation energy 1.74 ± 0.03 eV; energy change +0.55 ± 0.03 eV
→ C=NC1(Cl)C=NOC1.N: activation energy 2.36 ± 0.03 eV; energy change +0.19 ± 0.03 eV
→ C=N[C@@H]1[C@H](Cl)ON[C@@H]1N: activation energy 2.47 ± 0.03 eV; energy change -0.05 ± 0.03 eV